Lowest calculated barriers found (gas phase, electronic energies; products apart; from a machine-learned potential)

{
  "reactant": "CNC(=O)Nc1ccccc1",
  "reactions_kcal_mol": [
    {
      "product": "CN/C(O)=N\\c1ccccc1",
      "barrier": 42.5,
      "reaction_energy": 12.7,
      "error": 0.8,
      "type": "[1,3] hydrogen shift"
    },
    {
      "product": "C[NH2+]/C([O-])=N/c1ccccc1",
      "barrier": 44.5,
      "reaction_energy": 27.4,
      "error": 0.8,
      "type": "[1,3] hydrogen shift"
    },
    {
      "product": "C/N=C(/O)Nc1ccccc1",
      "barrier": 46.5,
      "reaction_energy": 16.8,
      "error": 0.8,
      "type": "[1,3] hydrogen shift"
    },
    {
      "product": "CN=C=O.Nc1ccccc1",
      "barrier": 49.8,
      "reaction_energy": 21.3,
      "error": 0.8
    },
    {
      "product": "CNC(=O)/N=C1\\C=CC=CC1",
      "barrier": 77.8,
      "reaction_energy": 28.4,
      "error": 0.8,
      "type": "[1,3] hydrogen shift"
    },
    {
      "product": "CN[C@H]1N=C2C=CC=C[C@@H]2O1",
      "barrier": 110.7,
      "reaction_energy": 50.5,
      "error": 2.1
    }
  ]
}

* * *

{
  "reactant": "N=CC1CCSCS1",
  "reactions_kcal_mol": [
    {
      "product": "N/C=C\\CCSC=S",
      "barrier": 38.8,
      "reaction_energy": 11.8,
      "error": 0.6
    },
    {
      "product": "NC1C2C[CH-][S+]1CS2",
      "barrier": 63.4,
      "reaction_energy": 41.5,
      "error": 0.6
    },
    {
      "product": "C1=C\\NSCSCC/1",
      "barrier": 65.9,
      "reaction_energy": 19.1,
      "error": 2.1,
      "type": "[1,3] shift of a group"
    },
    {
      "product": "CCC(C=N)SC=S",
      "barrier": 78.0,
      "reaction_energy": 11.5,
      "error": 2.1
    },
    {
      "product": "C=CC(C=N)SCS",
      "barrier": 78.2,
      "reaction_energy": 20.9,
      "error": 2.1
    },
    {
      "product": "N/C=C1\\CCSCS1",
      "barrier": 94.2,
      "reaction_energy": -0.3,
      "error": 0.7,
      "type": "[1,3] hydrogen shift"
    }
  ]
}

* * *

{
  "reactant": "C[Si](C)(C)NC(=O)Nc1ccc(F)cc1",
  "reactions_kcal_mol": [
    {
      "product": "C[Si](C)(C)[NH2+]/C([O-])=N/c1ccc(F)cc1",
      "barrier": 49.9,
      "reaction_energy": 31.0,
      "error": 1.1,
      "type": "[1,3] hydrogen shift"
    },
    {
      "product": "C[Si](C)(C)N=C=O.Nc1ccc(F)cc1",
      "barrier": 52.5,
      "reaction_energy": 11.8,
      "error": 1.1
    }
  ]
}

* * *

{
  "reactant": "CN(C)NC(=O)NC1CC1",
  "reactions_kcal_mol": [
    {
      "product": "CN(C)N/C(O)=N\\C1CC1",
      "barrier": 46.5,
      "reaction_energy": 17.0,
      "error": 0.7,
      "type": "[1,3] hydrogen shift"
    },
    {
      "product": "CN(C)/N=C(\\[O-])[NH2+]C1CC1",
      "barrier": 49.4,
      "reaction_energy": 31.6,
      "error": 0.7,
      "type": "[1,3] hydrogen shift"
    },
    {
      "product": "C1=CC1.CN(C)NC(=N)O",
      "barrier": 79.0,
      "reaction_energy": 58.0,
      "error": 0.7
    },
    {
      "product": "CNCNC(=O)NC1CC1",
      "barrier": 98.5,
      "reaction_energy": -21.6,
      "error": 0.7
    }
  ]
}